Calculated reaction energies (gas phase, electronic energies; reactants and products apart; closed-shell steps only; from a machine-learned potential, ±0.03 eV)

# O=CC=C=NOCl
* C=C=NOCl.[C-]#[O+], ΔE -0.03 eV

# CSN1O[C@@]2(Cl)CO[C@@H]12
* CS/N=C/OCC(=O)Cl, ΔE -3.05 eV
* CS/N=C\OCC(=O)Cl, ΔE -2.99 eV

# N/C=C/C=C/Cc1ccccc1
* N=CC/C=C/Cc1ccccc1, ΔE +0.15 eV

# C/C=C1\N=N[C@@H](ON)C[C@@H]1C
* C/C=C1\[N-][NH+]=C(ON)CC1C, ΔE +0.45 eV
* CCC1=NN=C(ON)CC1C, ΔE -0.78 eV

# CC(C)/C(=C\C#N)C1CC1
* C=C/C=C(\CC#N)C(C)C, ΔE -0.23 eV
* CC(C)=C(C=C=N)C1CC1, ΔE +1.13 eV
* CC1(C)[C@@H](C#N)[C@@H]1C1CC1, ΔE +0.30 eV
* C=C(C)/C(=C/C#N)C(C)C, ΔE -0.28 eV

# N#CC/C=C/C1CC1
* C=CC/C=C/CC#N, ΔE -0.23 eV
* C1=CC(C2CC2)N=C1, ΔE +0.04 eV
* C1=NC1/C=C/C1CC1, ΔE +1.83 eV
* CC/C=C/C=C/C#N, ΔE -0.57 eV
* C#CC1CC1.C=C=N, ΔE +2.67 eV

# C#C/C(=C/S(C)(=O)=O)C1CC1
* C#CC(/C=C\C)=C/S(C)(=O)=O, ΔE -0.23 eV
* C#CC(=C=S(C)(=O)O)C1CC1, ΔE +2.28 eV

# COCC(C)(P)SO
* COCC(C)=P.OS, ΔE +1.08 eV
* COCC(C)=S.OP, ΔE -0.05 eV
* COCC(C)=S=O.P, ΔE +0.76 eV
* CO/C=C(/C)P.OS, ΔE +1.01 eV

# CO[C@@](O)(CCO)[C@H](F)S
* CO.O=C(CCO)C(F)S, ΔE +0.58 eV
* COC(O)(C=S)CCO.F, ΔE +0.37 eV

# O[C@@]1(S)CCC[C@H]([SiH3])C1
* O.[SiH3]C1CCCC(=S)C1, ΔE +0.52 eV
* O=C1CCCC([SiH3])C1.S, ΔE +0.45 eV
* O[C@@]12CCC[C@@H](C1)[SiH2]S2.[H][H], ΔE -0.15 eV
* OC1=CCCC([SiH3])C1.S, ΔE +0.93 eV
* O.[SiH3]C1CCC=C(S)C1, ΔE +0.63 eV
* O.[SiH3]C1C=C(S)CCC1, ΔE +0.63 eV
* CCCC([SiH3])CC(=O)S, ΔE +0.23 eV

# C=C1NOC(F)O1
* O=C1CN1.O=CF, ΔE -0.31 eV

# NC1(Br)C=CC1.O=C=C([S-])C=[OH+]
* N[C@@]1(Br)C[C@@H]2O[C]/C(=C/O)S[C@@H]21, ΔE +0.09 eV